Loss of propene, calculated barrier and reaction energy (electronic energies, gas phase; products apart; closed-shell steps only; from a machine-learned potential)

barrier, reaction energy in kcal/mol
CCCO/N=C(/O)Cl | C=CC.O=NC(O)Cl | 64.6 ± 0.6 | 33.3 ± 0.6
C=C(C)SC(=S)N(N)CCC | C=C(C)S/C(S)=N\N.C=CC | 55.4 ± 0.8 | 29.1 ± 0.8
COCC(C)C | C=CC.COC | 88.6 ± 2.0 | 27.2 ± 0.2
CCCC1(C)N=CN1 | C=CC.CC1=NCN1 | 60.2 ± 0.6 | 25.1 ± 0.6
CC(C)C1C=CC1=O | C=CC.OC1=CC=C1 | 90.8 ± 0.3 | 75.3 ± 0.3
CCCOCN(C)C | C=CC.CN(C)CO | 74.7 ± 0.6 | 15.4 ± 0.6
C=CCOCN(C)C | C=CC.CN(C)C=O | 44.7 ± 0.6 | -15.3 ± 0.6
CCCOCP(C)C | C=CC.CP(C)CO | 72.1 ± 0.6 | 16.8 ± 0.6
CCCOCC(F)(F)F | C=CC.OCC(F)(F)F | 71.5 ± 0.6 | 14.9 ± 0.6
C=C(C)C(=O)S | C=CC.O=C=S | 63.6 ± 0.4 | -3.5 ± 0.4